Computed reactions, easiest found (gas phase, no zero-point energy; products apart; closed-shell steps only)

{"reactant": "CC[C@H](C)[C@H](S)CCl", "reactions_kj_mol": [{"product": "CCC(C)C(C)=S.Cl", "reaction_energy": 48, "barrier": 255, "error": 2, "type": "loss of hydrogen chloride"}, {"product": "C=C(S)C(C)CC.Cl", "reaction_energy": 66, "barrier": 256, "error": 2, "type": "loss of hydrogen chloride"}, {"product": "CC/C(C)=C/CCl.S", "reaction_energy": 80, "barrier": 298, "error": 2, "type": "loss of hydrogen sulfide"}, {"product": "CCCC.S=CCCl", "reaction_energy": 107, "barrier": 352, "error": 2}, {"product": "CCC(C)C=S.CCl", "reaction_energy": 95, "barrier": 357, "error": 2, "type": "loss of chloromethane"}, {"product": "CC[C@H](C)C[C@H](S)Cl", "reaction_energy": 5, "barrier": 405, "error": 2}]}

* * *

{"reactant": "CC[C@H]1S[C@@H]1C(=O)F", "reactions_kj_mol": [{"product": "CC/C=[S+]\\C=C(\\[O-])F", "reaction_energy": 126, "barrier": 213, "error": 2, "type": "ring opening"}, {"product": "CC/C(S)=C/C(=O)F", "reaction_energy": -16, "barrier": 240, "error": 9}, {"product": "CC/C=C(\\S)C(=O)F", "reaction_energy": 1, "barrier": 251, "error": 9}, {"product": "C/C=C\\C(S)C(=O)F", "reaction_energy": 27, "barrier": 262, "error": 2}, {"product": "CC/C=C/SC(=O)F", "reaction_energy": 13, "barrier": 268, "error": 9}, {"product": "CCC1SC1=C=O.F", "reaction_energy": 183, "barrier": 270, "error": 2, "type": "loss of hydrogen fluoride"}, {"product": "CCC1S/C1=C(/O)F", "reaction_energy": 141, "barrier": 339, "error": 2, "type": "[1,3] hydrogen shift"}, {"product": "CC[C@H]1S[C@@H]1F.[C-]#[O+]", "reaction_energy": 84, "barrier": 393, "error": 2, "type": "loss of carbon monoxide"}]}